Computed barriers and reaction energies (electronic energies, gas phase; products apart; closed-shell steps only; machine-learned potential)

reactant: COC(C)(C)/[N:1]=C(\[SiH3])[OH:2]
product: COC(C)(C)[NH:1]C([SiH3])=[O:2]
bonds: broken O2-H3; formed N1-H3
reaction energy: -8 ± 1 kcal/mol
barrier: 33 ± 1 kcal/mol

reactant: C[C:3](C)(/N=[C:4](/O)[SiH3])[O:2][CH3:1]
product: C[C:3](C)=N[CH:4](O)[SiH3].[CH2:1]=[O:2]
bonds: broken C1-H5, O2-C3; formed C4-H5
reaction energy: 29 ± 1 kcal/mol
barrier: 54 ± 1 kcal/mol

reactant: CO[C:1](C)([CH3:2])/[N:3]=C(/O)[SiH3]
product: CO[C:1](C)=[CH2:2].OC([SiH3])=[NH:3]
bonds: broken C1-N3, C2-H4; formed N3-H4
reaction energy: 19 ± 1 kcal/mol
barrier: 69 ± 1 kcal/mol

reactant: C[O:1][C:2](C)(/N=C(/O)[SiH3])[CH3:3]
product: C[C:2](/N=C(/O)[SiH3])=[CH2:3].C[OH:1]
bonds: broken O1-C2, C3-H4; formed O1-H4
reaction energy: 19 ± 1 kcal/mol
barrier: 72 ± 1 kcal/mol

reactant: C1=C[CH2:2]C[N:1]1[NH2:3]
product: C1=[N:1]C[CH:2]=C1.[NH3:3]
bonds: broken N1-N3, C2-H4; formed N3-H4
reaction energy: -16 ± 1 kcal/mol
barrier: 52 ± 2 kcal/mol

reactant: NN1C=[CH:2]C[CH2:1]1
product: N[N+]1=[CH:1]C[CH2:2][CH-]1
bonds: broken C1-H3; formed C2-H3
reaction energy: 32 ± 1 kcal/mol
barrier: 63 ± 1 kcal/mol

reactant: C1=[CH:1]CCN1[NH2:2]
product: C1=[N+]([NH-:2])CC[CH2:1]1
bonds: broken N2-H3; formed C1-H3
reaction energy: 10 ± 1 kcal/mol
barrier: 69 ± 1 kcal/mol

reactant: C1=[CH:2]N([NH2:1])CC1
product: C1=[C-:2]N([NH3+:1])CC1
bonds: broken C2-H3; formed N1-H3
reaction energy: 70 ± 1 kcal/mol
barrier: 72 ± 1 kcal/mol

reactant: C1=C[CH2:3][CH2:1][N:2]1[NH2:4]
product: C(/C=[N:2]\[CH2:1][NH2:4])=[CH2:3]
bonds: broken C1-C3, N2-N4; formed C1-N4
reaction energy: -8 ± 1 kcal/mol
barrier: 93 ± 2 kcal/mol

reactant: CC1=C(C(C(=O)F)=[S:1])[NH:2]1
product: CC1=[N:2]C/1=C(/C(=O)F)[SH:1]
bonds: broken N2-H3; formed S1-H3
reaction energy: -25 ± 1 kcal/mol
barrier: 16 ± 1 kcal/mol

reactant: CC1=C([C:1](=S)[C:2](=O)F)[NH:3]1
product: CC1=[N:3]C1=[C:1]=S.O=[CH:2]F
bonds: broken C1-C2, N3-H4; formed C2-H4
reaction energy: 14 ± 1 kcal/mol
barrier: 57 ± 1 kcal/mol

reactant: C[C:1]1=C(C(=S)C(=O)F)[NH:2]1
product: C[CH:1]1C(C(=S)C(=O)F)=[N:2]1
bonds: broken N2-H3; formed C1-H3
reaction energy: -18 ± 1 kcal/mol
barrier: 61 ± 2 kcal/mol

reactant: CN=[C:1]=[C:2](CC([CH3:3])=[S:4])OCF
product: C/N=[CH:1]/[C:2]1(OCF)CC(=[CH2:3])[S:4]1
bonds: broken C3-H5; formed C1-H5, C2-S4
reaction energy: -14 ± 1 kcal/mol
barrier: 47 ± 2 kcal/mol

reactant: CC([CH2:3][C:2](=C=[N:1]C)OCF)=[S:4]
product: CC(=[CH2:3])[S:4][N:1](C)C#[C:2]OCF
bonds: broken C2-C3; formed N1-S4
reaction energy: 34 ± 1 kcal/mol
barrier: 47 ± 1 kcal/mol

reactant: CC(=S)C[C:2](=C=[N:1]C)[O:3][CH2:4]F
product: CC(=S)C[C:2]#C[NH:1]C.F[CH:4]=[O:3]
bonds: broken C2-O3, C4-H5; formed N1-H5
reaction energy: 4 ± 1 kcal/mol
barrier: 55 ± 1 kcal/mol

reactant: O=[C:1](Cl)[c:2]1ocn[n:3]1
product: O=[C:1](Cl)[n+:3]1nco[c-:2]1
bonds: broken C1-C2; formed C1-N3
reaction energy: 27 ± 1 kcal/mol
barrier: 65 ± 1 kcal/mol

reactant: O=[C:1]([Cl:2])[c:3]1nnco1
product: [O+]#[C-:1].c1nn[c:3]([Cl:2])o1
bonds: broken C1-Cl2, C1-C3; formed Cl2-C3
reaction energy: 10 ± 1 kcal/mol
barrier: 69 ± 1 kcal/mol

reactant: O=[C:1]([Cl:2])[c:3]1nnc[o:4]1
product: O=[c:1]1[c:3]([Cl:2])nnc[o:4]1
bonds: broken C1-Cl2, C3-O4; formed C1-O4, Cl2-C3
reaction energy: 11 ± 1 kcal/mol
barrier: 73 ± 1 kcal/mol

reactant: O=C(Cl)c1n[n:1][cH:2]o1
product: O=C(Cl)c1n[nH+:1][c-:2]o1
bonds: broken C2-H3; formed N1-H3
reaction energy: 24 ± 1 kcal/mol
barrier: 75 ± 1 kcal/mol

reactant: O=C(Cl)c1o[cH:3][n:2][n:1]1
product: O=C(Cl)C(O[C:3]#[N:2])=[NH:1]
bonds: broken N1-N2, C3-H4; formed N1-H4
reaction energy: 11 ± 1 kcal/mol
barrier: 81 ± 2 kcal/mol

reactant: CC(C)[C@]1(C)PC[N:3]1[C@@H:1](C)[OH:2]
product: CC(C)C1(C)PC[NH:3]1.C[CH:1]=[O:2]
bonds: broken C1-N3, O2-H4; formed N3-H4
reaction energy: 14 ± 1 kcal/mol
barrier: 46 ± 1 kcal/mol

reactant: CC(C)[C@@:4]1(C)[N:1]([C@@H](C)O)[CH2:2][PH:3]1
product: CC(C)[C:4](C)=[PH:3].CC(O)[N:1]=[CH2:2]
bonds: broken N1-C4, C2-P3
reaction energy: 19 ± 1 kcal/mol
barrier: 64 ± 2 kcal/mol